Calculated reaction path (electronic energies, gas phase; from a machine-learned potential, ±0.7 kcal/mol)

CCSC(=O)SCC → C=C.CCSC(O)=S (loss of ethylene)

Reactant (Å):
C 1.507 1.657 2.300
C 1.199 0.172 2.367
S -0.523 -0.221 1.979
C -0.446 -0.082 0.217
O 0.563 0.134 -0.407
S -2.045 -0.301 -0.508
C -1.566 -0.250 -2.252
C -0.935 -1.544 -2.733
H 0.878 2.214 2.992
H 2.549 1.831 2.563
H 1.340 2.036 1.294
H 1.346 -0.223 3.371
H 1.819 -0.397 1.678
H -2.491 -0.032 -2.781
H -0.890 0.594 -2.373
H -0.025 -1.750 -2.176
H -0.678 -1.463 -3.790
H -1.619 -2.380 -2.608

Transition state (Å), 56 kcal/mol above it:
C 1.669 1.265 1.802
C 1.178 0.455 2.823
S -0.165 -1.389 1.952
C -0.362 -0.657 0.447
O 0.564 -0.011 -0.141
S -1.948 -0.741 -0.290
C -1.620 -0.018 -1.919
C -0.859 -0.951 -2.844
H 1.195 2.225 1.643
H 2.726 1.204 1.575
H 1.189 0.571 0.729
H 0.305 0.745 3.387
H 1.810 -0.286 3.284
H -2.611 0.211 -2.310
H -1.090 0.919 -1.767
H 0.125 -1.174 -2.437
H -0.727 -0.485 -3.821
H -1.398 -1.887 -2.979

Product (Å), at +29 kcal/mol:
C 2.445 1.487 1.632
C 1.962 0.785 2.657
S -0.865 -1.568 2.153
C -1.010 -0.834 0.699
O -0.183 0.103 0.233
S -2.319 -1.228 -0.369
C -1.969 -0.248 -1.853
C -0.886 -0.851 -2.730
H 2.103 2.492 1.426
H 3.201 1.081 0.976
H 0.498 0.265 0.912
H 1.206 1.188 3.316
H 2.301 -0.220 2.865
H -2.927 -0.223 -2.373
H -1.729 0.765 -1.544
H 0.058 -0.907 -2.194
H -0.741 -0.237 -3.620
H -1.164 -1.854 -3.048

Changing bonds at start, saddle and product (Å; atoms numbered as listed): C1–H11 1.09, 1.37, 2.41; C2–S3 1.81, 2.44, 3.71; O5–H11 2.67, 1.22, 0.97


O=C1[C@@H](O)CC[C@@H]1OC(F)(F)F → O[C@]12O[C@H]1CC[C@@H]2OC(F)(F)F

Reactant (Å):
O -1.301 -0.397 1.786
C -0.540 0.117 1.011
C 0.131 1.467 1.212
C 1.323 1.409 0.269
C 0.763 0.648 -0.941
C -0.028 -0.483 -0.301
O 0.469 1.711 2.548
O -1.098 -0.942 -1.124
C -1.156 -2.270 -1.309
F -1.268 -2.945 -0.166
F -0.058 -2.738 -1.920
F -2.199 -2.536 -2.067
H -0.579 2.218 0.837
H 2.122 0.842 0.749
H 1.709 2.391 0.011
H 1.532 0.290 -1.621
H 0.075 1.277 -1.505
H 0.632 -1.312 -0.039
H -0.227 1.326 3.092

Transition state (Å), 58 kcal/mol above it:
O -1.344 -0.145 1.754
C -0.507 0.337 0.925
C 0.219 1.596 1.200
C 1.365 1.512 0.154
C 0.781 0.682 -1.000
C 0.010 -0.412 -0.270
O 0.500 1.316 2.507
O -1.062 -0.966 -1.025
C -1.072 -2.311 -1.113
F -1.146 -2.897 0.082
F 0.033 -2.776 -1.704
F -2.116 -2.664 -1.830
H -0.391 2.501 1.012
H 2.198 0.993 0.628
H 1.702 2.492 -0.168
H 1.525 0.277 -1.680
H 0.069 1.272 -1.578
H 0.686 -1.194 0.085
H -1.151 0.462 2.541

Product (Å), at +14 kcal/mol:
O -1.191 -0.166 2.082
C -0.126 0.210 1.317
C 0.431 1.543 1.107
C 1.078 1.611 -0.248
C 1.233 0.129 -0.645
C 0.109 -0.613 0.076
O 1.079 0.553 1.968
O -1.118 -0.535 -0.681
C -1.457 -1.647 -1.339
F -1.664 -2.687 -0.528
F -0.515 -2.033 -2.213
F -2.570 -1.411 -2.009
H 0.060 2.416 1.625
H 2.034 2.132 -0.229
H 0.414 2.140 -0.933
H 2.187 -0.254 -0.292
H 1.173 -0.031 -1.719
H 0.337 -1.652 0.306
H -1.192 0.369 2.879

Bond lengths, start to saddle to product (Å; atoms in order): O7–H19 0.96, 1.86, 2.45; O1–H19 2.41, 1.01, 0.96; C2–O7 2.43, 2.12, 1.41